Easiest computed reactions found for BrCCc1cccs1, by partner (gas phase, no zero-point energy; relative to separate molecules; ±3 kJ/mol)

isoprene: C=C[C@@H](C)C[C@H]1C=CS/C1=C\CBr, barrier 179 kJ/mol, ΔE -6 kJ/mol
hydroxyborane: OBC1C=C(CCBr)SC1, barrier 121 kJ/mol, ΔE -56 kJ/mol
hydrogen cyanide: BrCC[C@@]12C=C[C@@H](C=N1)S2, barrier 170 kJ/mol, ΔE 74 kJ/mol
silane: [SiH3]C1(CCBr)C=CCS1, barrier 185 kJ/mol, ΔE -34 kJ/mol
phosphaethene: BrCC[C@@]12C=C[C@@H](CP1)S2, barrier 72 kJ/mol, ΔE -70 kJ/mol
vinyl alcohol: O=CCC1C=C(CCBr)SC1, barrier 153 kJ/mol, ΔE -53 kJ/mol
phenol: O=C1C=CC=C[C@@H]1[C@H]1C=CS[C@@H]1CCBr, barrier 172 kJ/mol, ΔE 59 kJ/mol
2-methoxybutadiene: COC1=CC[C@@H]2C=C(CCBr)S[C@@H]2C1, barrier 140 kJ/mol, ΔE -92 kJ/mol